Calculated relative energies of isomers, eV (gas phase, electronic energies; best shapes found)

| isomer | energy |
|---|---|
| C/C=N\C(O)(N=O)OC=O | 0.00 |
| C=CN(OC=O)/C(O)=N\O | 1.13 ± 0.03 |
| C=CN(OCO)C(=O)N=O | 2.06 ± 0.09 |
| O/C1=N\OC/C=N/OCO1 | 2.07 ± 0.03 |
| C=CN1OCOC1(O)N=O | 2.07 ± 0.03 |

| isomer | energy |
|---|---|
| CC1(C=O)COC(F)=C1Cl | 0.00 |
| CO/C=C1/COC(F)=C1Cl | 0.88 ± 0.03 |
| COC1C/C1=C(/Cl)C(=O)F | 0.96 ± 0.03 |
| C=[O+][CH-]C1=C(Cl)C(F)OC1 | 2.21 ± 0.03 |
| CO/C=C1/[CH-][O+]=C(F)C1Cl | 2.50 ± 0.09 |

| isomer | energy |
|---|---|
| N=C1CCOCC1O | 0.00 |
| CC1=NCOCC1O | 0.16 ± 0.02 |
| C=C1NCOCC1O | 0.49 ± 0.02 |
| O[C@]12C[C@H]1COCN2 | 0.74 ± 0.02 |
| C=NC(=C)C(O)CO | 0.91 ± 0.02 |
| C=CNCOCC=O | 1.00 ± 0.02 |
| CC1=[NH+]COCC1[O-] | 2.12 ± 0.03 |

| isomer | energy |
|---|---|
| C=C(Cl)C1=CC=CNC1 | 0.00 |
| C=C(Cl)C(=C)/C=C\C=N | 0.71 ± 0.03 |
| ClC1=C2C=CC(C2)NC1 | 1.56 ± 0.03 |

| isomer | energy |
|---|---|
| C[C@]1(F)C=CC[C@@H]1O | 0.00 |
| C=CCC(C)(F)C=O | 0.39 ± 0.02 |
| C/C=C\C(C)(F)C=O | 0.45 ± 0.02 |
| CC(F)/C=C\CC=O | 0.47 ± 0.02 |

| isomer | energy |
|---|---|
| CB1NN=CC1=N | 0.00 |
| CB1N=C1/C=N/N | 1.72 ± 0.02 |
| CB1N/C1=C/N=N | 2.11 ± 0.02 |
| CB1NC12C=NN2 | 2.29 ± 0.02 |

| isomer | energy |
|---|---|
| CC#C/C=N/C=O | 0.00 |
| CC#CC(=N)C=O | 0.02 ± 0.02 |
| C=C=C=C(N)C=O | 0.23 ± 0.02 |
| C/C=C1N=C/1C=O | 1.11 ± 0.02 |

| isomer | energy |
|---|---|
| P[C@H]1N=C[C@@H](C(Cl)Cl)O1 | 0.00 |
| O=C(CNC=P)C(Cl)Cl | 0.04 ± 0.03 |
| O=C(C/N=C/P)C(Cl)Cl | 0.29 ± 0.03 |
| PC1NCC(=C(Cl)Cl)O1 | 0.33 ± 0.03 |
| O/C(=C/N=C/P)C(Cl)Cl | 0.35 ± 0.03 |
| OC1(C(Cl)Cl)CN1C=P | 1.03 ± 0.03 |

| isomer | energy |
|---|---|
| C=NC(CP)C(=O)CCC | 0.00 |
| C=NO/C(=C\CP)CCC | 1.59 ± 0.03 |
| CCCC1(/C=C\P)CNO1 | 2.20 ± 0.03 |

| isomer | energy |
|---|---|
| O=C1CCC(CCO)N1 | 0.00 |
| OCCC1CCC(O)=N1 | 0.42 ± 0.03 |
| O[C@H]1C[C@H]2CC[C@]1(O)N2 | 0.68 ± 0.03 |
| CCC(=O)/N=C/CCO | 1.03 ± 0.03 |
| CCC(=O)/N=C\CCO | 1.10 ± 0.03 |
| N=CCCC(=O)CCO | 1.11 ± 0.03 |
| N=C(CCO)CCC=O | 1.17 ± 0.03 |
| OCCC1CC=C(O)N1 | 1.20 ± 0.03 |
| N=C(O)CC/C=C/CO | 1.23 ± 0.03 |
| C=C(O)NC(=C)CCO | 1.73 ± 0.03 |